Computed activation energies (electronic energies, gas phase; machine-learned potential)

reaction, barrier (kcal/mol)
C=C(P)C1=C(C)COC1>>C=C1COC/C1=C(/C)P,38.6 ± 0.7
C=C(P)C1=C(C)COC1>>CC(=P)C1=C(C)COC1,65.3 ± 0.6
C=C(P)C1=C(C)COC1>>C=C(C)C(C=O)C(=C)P,70.7 ± 2.1